Calculated reactions, lowest barriers found (electronic energies, gas phase; machine-learned potential, ±3 kJ/mol)

reaction, barrier, reaction energy (kJ/mol)
NC1=C(O)C2=COC2C1>>NC1=C(O)C(C=O)=CC1,68,-204
NC1=C(O)C2=COC2C1>>N[C@@]12C[C@@H]1C(C=O)=C2O,121,-27
NC1=C(O)C2=COC2C1>>[NH2+]=C1CC2OCC2=C1[O-],236,-7
NC1=C(O)C2=COC2C1>>N=C1CC2OCC2=C1O,285,-61